Calculated reaction path (gas phase, no zero-point energy; from a machine-learned potential, ±3 kJ/mol)

CC(N)C#CBCN → CC(N)C1=CBCN1

Start (Å)
C 2.353 -0.900 0.720
C 1.584 -1.160 -0.568
N 1.439 -2.605 -0.763
C 0.258 -0.543 -0.539
C -0.848 -0.034 -0.547
B -2.209 0.618 -0.544
C -2.505 1.911 0.274
N -1.346 2.567 0.870
H 1.824 -1.345 1.560
H 3.343 -1.351 0.655
H 2.470 0.168 0.890
H 2.123 -0.675 -1.393
H 0.866 -2.791 -1.575
H 2.348 -3.017 -0.933
H -3.102 0.109 -1.146
H -3.032 2.614 -0.378
H -3.272 1.593 1.004
H -1.615 3.185 1.621
H -0.705 1.882 1.248

Saddle point (Å), 370 kJ/mol above the start
C 1.888 0.069 1.155
C 1.279 -0.440 -0.147
N 1.554 -1.862 -0.294
C -0.211 -0.245 -0.238
C -1.199 -1.056 -0.734
B -2.441 -0.121 -0.797
C -2.061 1.292 -0.177
N -0.735 1.110 0.355
H 1.427 -0.437 2.003
H 2.951 -0.166 1.166
H 1.787 1.148 1.278
H 1.692 0.155 -0.975
H 0.776 -2.291 -0.786
H 2.401 -2.013 -0.824
H -3.469 -0.293 -1.368
H -1.996 1.871 -1.115
H -2.735 1.811 0.500
H -0.113 1.864 0.608
H -0.822 -0.174 0.847

Product (Å), -151 kJ/mol from the start
C 1.748 0.033 1.387
C 1.276 -0.307 -0.022
N 1.511 -1.723 -0.270
C -0.188 0.003 -0.167
C -1.257 -0.870 -0.101
B -2.498 -0.054 -0.313
C -1.976 1.431 -0.530
N -0.538 1.298 -0.344
H 1.209 -0.579 2.107
H 2.815 -0.170 1.485
H 1.576 1.083 1.613
H 1.813 0.343 -0.730
H 1.183 -1.986 -1.190
H 2.502 -1.920 -0.231
H -3.643 -0.372 -0.319
H -2.200 1.802 -1.535
H -2.396 2.146 0.182
H 0.125 1.980 -0.662
H -1.090 -1.916 0.096

Changing bonds at start, saddle and product (Å; atoms numbered as listed): N8–H19 1.01, 1.38, 3.29; C4–N8 3.77, 1.57, 1.35; C5–H19 2.63, 1.85, 1.08


OC(=S)C1=C(O)OC=CO1 → O.O=C1OC=COC1=C=S (loss of water)

Start (Å)
O 1.288 -1.841 -1.140
C 1.563 -0.610 -0.611
S 3.092 -0.045 -0.549
C 0.394 0.073 -0.157
C -0.872 -0.438 -0.191
O -1.237 -1.614 -0.657
O -1.945 0.217 0.269
C -1.646 1.378 0.980
C -0.426 1.897 0.997
O 0.633 1.354 0.336
H 2.140 -2.209 -1.408
H -0.445 -2.062 -0.999
H -2.494 1.784 1.496
H -0.183 2.796 1.535

Saddle point (Å), 106 kJ/mol above the start
O 1.217 -2.227 -0.873
C 1.628 -0.389 -0.379
S 3.183 -0.156 -0.434
C 0.411 0.163 -0.143
C -0.908 -0.439 -0.263
O -1.174 -1.511 -0.777
O -1.947 0.262 0.240
C -1.681 1.383 1.011
C -0.502 1.984 0.970
O 0.509 1.521 0.183
H 1.668 -2.291 -1.722
H 0.237 -2.194 -1.037
H -2.517 1.693 1.609
H -0.261 2.878 1.520

Product (Å), 51 kJ/mol from the start
O 1.423 -2.993 -1.633
C 1.720 0.082 -0.186
S 3.020 -0.571 -0.678
C 0.557 0.591 0.221
C -0.649 -0.221 0.037
O -0.641 -1.329 -0.434
O -1.827 0.321 0.421
C -1.812 1.607 0.937
C -0.700 2.308 1.113
O 0.544 1.848 0.805
H 1.046 -3.705 -2.151
H 0.666 -2.532 -1.253
H -2.793 1.970 1.179
H -0.695 3.304 1.522

Changing bonds at start, saddle and product (Å; atoms numbered as listed): O1–C2 1.37, 1.95, 3.41; O6–H12 0.97, 1.59, 1.96; O1–H12 1.75, 0.99, 0.97